Ring closure (ring of 4), calculated (electronic energies, gas phase; closed-shell steps only; machine-learned potential, ±0.6 kcal/mol)

barrier, reaction energy in kcal/mol
CC(C)=NC(=C=O)C=S | CC(C)=NC1=CSC1=O | 2.1 | -5.7
C=C(C=S)[SiH](S)N(C)C | CN(C)[SiH](S)C1=CSC1 | 26.0 | -1.4
C/C=C/C(C)=N\C(N)=S | C/C=C/C1(C)N=C(N)S1 | 32.0 | 10.6
C=C(C)/C(SC)=C(\C)Br | CSC1=C(C)CC1(C)Br | 37.6 | -0.1
C=C(C)C(=C)ON=S | CC1=C(ON=S)CC1 | 43.0 | 6.7
C#CC/C([O-])=C/C(C)=O | [CH-]=C1CC(=O)C1C(C)=O | 43.8 | 41.5